Calculated relative energies of isomers, kJ/mol (gas phase, electronic energies; best shapes found)

isomer,energy
C=C(C)CNC(=O)CCC,0
CCC/C(O)=N/C=C(C)C,38 ± 3
CCCC(=O)/C=C(/C)CN,59 ± 3
CCCC(=O)N1CC1(C)C,61 ± 3
C=C(C)COC(=N)CCC,72 ± 3
C=C1CNC(CCC)OC1,86 ± 3
C=C(C)C[NH2+]/C([O-])=C/CC,184 ± 3

---

isomer,energy
C/C=C1\OCO[SiH]1Cl,0
C/C=C1/O[Si]1(Cl)OC,17 ± 2
C=CC(=O)[SiH](Cl)OC,30 ± 2
C=C=C(O)[SiH](Cl)OC,108 ± 2
CO[SiH](Cl)C1=CCO1,122 ± 2
C=C/C(O)=[Si](/Cl)OC,168 ± 9

---

isomer,energy
O=C1CSC/C(=C\O)C1,0
C=C(C=O)CC(=O)CS,36 ± 3
O=C[C@]12CSC[C@@]1(O)C2,40 ± 3
C=C(O)C/C(C=S)=C/O,58 ± 3
C=C(CO)CC(=O)C=S,102 ± 3

---

isomer,energy
CS/N=C1/CC(C)(C)CO1,0
C=C(C)C/C(=N/SC)OC,100 ± 3
C=C(C)/C=C(\NSC)OC,136 ± 3